Calculated reaction energies (gas phase, electronic energies; products apart; ±0.4 kcal/mol)

reaction, reaction energy (kcal/mol)
COCP>>C=P.CO  13.9
COCP>>C=[PH2]OC  6.2
COCP>>C.O=CP  -0.5
COCP>>COC=P.[H][H]  26.1
COCP>>C1OCP1.[H][H]  31.7
CS(=O)(=O)CP>>C=P.CS(=O)O  30.0
CS(=O)(=O)CP>>C=S(C)(=O)OP  40.0
CS(=O)(=O)CP>>CS(=O)(O)=CP  39.9
CS(=O)(=O)CP>>CPOS(C)=O  -6.6
CS(=O)(=O)CP>>C=S(=O)(O)CP  45.8
CS(=O)(=O)CP>>C.C=P.O=S=O  21.3
CS(=O)(=O)CP>>CS(=O)CPO  -5.1